Partners for CC(=O)OCF: lowest calculated barriers found (gas phase, no zero-point energy; relative to separate molecules; ±0.7 kcal/mol)

| partner | products | barrier (kcal/mol) | reaction energy (kcal/mol) |
|---|---|---|---|
| phosphaethene | C=C(OCF)OPC | 30.4 | -5.4 |
| isoprene | C=CC(C)(C)OC(=C)OCF | 46.7 | 17.3 |
| ozone | CC1(OCF)OOOO1 | 28.2 | 17.6 |
| phenol | CC(O)(OCF)Oc1ccccc1 | 36.1 | 2.5 |
| acetic acid | CC(=O)OC(C)(O)OCF | 14.1 | 1.8 |
| formic acid | CC(O)(OC=O)OCF | 16.9 | 1.7 |
| silane | CC(O[SiH3])OCF | 41.1 | -26.4 |
| hydrogen bromide | CC(O)(Br)OCF | 19.9 | 4.2 |
| imidazole | CC(O)(OCF)n1ccnc1 | 52.1 | 1.6 |